Isomers by computed energy, kcal/mol (gas phase, electronic energies; best shapes found)

CCC(=O)C(N)O < C/C=C(\O)C(N)O < CC[C@@]1(O)N[C@@H]1O < CC[C@@]1(O)N[C@H]1O
0.0, 11.1 ± 0.5, 24.2 ± 0.5, 25.6 ± 0.5

---

COC1(C=C=N)C=CC(=N)S1 < COC1(C#CN)C=CC(=N)S1 < CO[C@@]12SC(=N)C[C@@H]1C2=C=N < COC(=C=C=N)/C=C\C(=N)S
0.0, 13.2 ± 0.8, 20.5 ± 0.8, 25.6 ± 0.8

---

C=C1N=C(F)N(C)C1=S < C=N/C(F)=N\C(=C)C=S < C=[N+]1C(F)=NC(C)=C1[S-] < C=N/C(F)=N\C(C)=C=S < C/N=C(F)/N=C1/CC1=S
0.0, 36.7 ± 0.6, 39.6 ± 2.2, 42.2 ± 0.6, 66.9 ± 0.6

---

CC/C=C/C(=S)Cl < C/C=C/C=C(\S)Cl < CCC1C=C(Cl)S1 < S/C(Cl)=C\C1CC1
0.0, 4.9 ± 0.5, 7.1 ± 0.5, 17.0 ± 0.5

---

N#C[C@@H]1C[C@@H](S)CO1 < N=C1C[C@@H]2CO[C@H]1S2 < N=C1[C@H]2[C@@H]1OC[C@@H]2S < N=C1CC1OCC=S
0.0, 0.6 ± 0.6, 38.5 ± 0.6, 57.1 ± 0.6

---

CC#CC(=N)C(=O)O < CC#CC(=[NH2+])C(=O)[O-] < C/C=C1N=C/1C(=O)O
0.0, 16.0 ± 0.6, 27.7 ± 0.6

---

NC/C=C/C(F)=N\BON < NC[C@@H]1BN[C@]2(F)NO[C@H]12 < NC[C@@H]1BN=C(F)[C@@H]1ON
0.0, 15.9 ± 0.7, 31.6 ± 0.7

---

CNSC(C)/C(C)=N\Cl < C[C@@H]1SN(C)[C@@]1(C)NCl < CC1C(C)(NCl)[N+]1(C)[S-]
0.0, 8.7 ± 0.6, 30.6 ± 0.7

---

C=C(C#N)[C@@]1(C)S[C@H]1C < C=CC(C)(S)C(=C)C#N < C[C@@]1(S)[C@H]2CC[C@]21C#N < C=CC1(C)SCC1=C=N < C=C=C=NC/C=C(/C)S
0.0, 9.2 ± 0.6, 17.7 ± 0.6, 32.5 ± 0.6, 50.7 ± 0.6

---

C=C(Cl)C(C)CCC1=[O+][BH2-]1 < B/C(O)=C/CC(C)C(=C)Cl < C=CC(=[OH+])[BH2-]C/C(Cl)=C\C
0.0, 0.8 ± 0.7, 16.8 ± 0.7